Reactions found by calculation (electronic energies, gas phase; reactants and products apart; closed-shell steps only)

reactant: NP1CC[CH2:1]C1.SC1C[N:2]=[C:3]1Cl
product: NP1CC[C@H:1]([C@:3]2(Cl)[C@@H](S)C[NH:2]2)C1
bonds: broken C1–H4; formed C1–C3, H4–N2
barrier: 86 ± 1 kcal/mol
reaction energy: -24 ± 1 kcal/mol

* * *

reactant: CCP(Cl)C(=[C:1]=O)[O:2][OH:3]
product: CCP(Cl)C([C:1](=O)[OH:3])=[O:2]
bonds: broken O2–O3; formed C1–O3
barrier: 14 ± 2 kcal/mol
reaction energy: -88 ± 1 kcal/mol

reactant: C[CH2:1][P:2](C(=C=O)OO)[Cl:3]
product: C/[CH:1]=[P:2]/C(=C=O)OO.[ClH:3]
bonds: broken C1–H4, P2–Cl3; formed Cl3–H4
barrier: 60 ± 1 kcal/mol
reaction energy: 38 ± 1 kcal/mol

* * *

reactant: CC1=C([S:3][CH2:2][SiH2:1]C)CN(C)O1
product: CC1=C([S:3][SiH:1](C)[CH3:2])CN(C)O1
bonds: broken Si1–H4, C2–S3; formed Si1–S3, C2–H4
barrier: 69 ± 1 kcal/mol
reaction energy: -28 ± 1 kcal/mol

* * *

reactant: O=C=[C:1]=C(Cl)N1CC[NH:2]1
product: O=C=[CH:1]/C(Cl)=[N+]1/CC[N-:2]1
bonds: broken N2–H3; formed C1–H3
barrier: 25 ± 1 kcal/mol
reaction energy: 5 ± 1 kcal/mol